Calculated reactions, lowest barriers found (gas phase, no zero-point energy; relative to separate molecules; ±4 kJ/mol)

CB/C(C)=C/C.O=NC1=CCS1
* C[BH-]1ON=C2C3C[S+]2C1(C)C3C, barrier 82 kJ/mol; reaction energy -110 kJ/mol